Isomers, calculated energies in kcal/mol (gas phase, no zero-point energy; best shapes found; machine-learned potential, ±0.6 kcal/mol)

isomer,energy
CC[C@@H](C)[C@H]1CON=N1,0.0
CCC(C)/C(C)=N/N=O,17.4
CC[C@@H]1C[C@]1(C)/N=N\O,22.4

isomer,energy
C1=NN[C@@H]2CCC[C@H]12,0.0
C1C[C@@H]2CN=N[C@@H]2C1,1.0
CCCC1C=NN=C1,13.3
CCCC1=CN=NC1,14.6
CCCC1C=CN=N1,16.0
CCCC1[C]NN=C1,40.5

isomer,energy
CC1=C(C=O)C(C)C=N1,0.0
CC1=NCC(C)C1=C=O,3.2
C=C1NCC(C)C1=C=O,13.7
CC/C=N\C(C)=C=C=O,34.8

isomer,energy
N=C(N)C(O)C1CC1,0.0
NC(N)(C=O)C1CC1,7.7
NC([NH3+])([C-]=O)C1CC1,62.5
NC([NH3+])(C=O)[C-]1CC1,69.6

isomer,energy
C=C(C)OC1(C)COPC1=O,0.0
C=C(C)OC(C)(C=O)C(=O)P,14.5
C=C1CO[C@@H](P)[C@](C)(C=O)O1,19.3
C=C(C)OC(C)(C=O)C(O)=P,22.4
C=C(C)O[C@@]1(C)C(=P)O[C@@H]1O,27.4

isomer,energy
S=C1CC=NN=C1NS,0.0
S=C1CCN=N/C1=N/S,8.0
S=C1C[CH-][NH+]=N/C1=N/S,14.4